Computed reactions, easiest found (gas phase, electronic energies; products apart; closed-shell steps only; ±2 kJ/mol)

reaction, barrier, reaction energy (kJ/mol)
CC(C)C(C)(O)CCl>>CC(=O)CC(C)C.Cl,244,16
CC(C)C(C)(O)CCl>>C/C(=C\Cl)C(C)C.O,289,58
CC(C)C(C)(O)CCl>>C=C(CCl)C(C)C.O,299,66
CC(C)C(C)(O)CCl>>C/C(=C/Cl)C(C)C.O,304,59
CC(C)C(C)(O)CCl>>CC(=O)CCl.CCC,360,56
CC(C)C(C)(O)CCl>>CC(=O)C(C)C.CCl,372,46
CC(C)C(C)(O)CCl>>C.CC(C)C(=O)CCl,374,42